Lowest calculated barriers found (gas phase, electronic energies; relative to separate molecules; from a machine-learned potential, ±0.7 kcal/mol)

Reactant: Br.COC(=O)c1ccc[nH]1
Product: COC(O)(Br)c1ccc[nH]1
Barrier: 15.6 kcal/mol
Reaction energy: 10.7 kcal/mol

Reactant: Br.COC(=O)c1ccc[nH]1
Product: COC(=O)[C@@H]1C=C[C@@H](Br)N1
Barrier: 23.7 kcal/mol
Reaction energy: 10.0 kcal/mol

Reactant: Br.COC(=O)c1ccc[nH]1
Product: COC(=O)C1=CCC(Br)N1
Barrier: 24.3 kcal/mol
Reaction energy: 3.7 kcal/mol

Reactant: Br.COC(=O)c1ccc[nH]1
Product: COC(=O)C1(Br)CC=CN1
Barrier: 25.5 kcal/mol
Reaction energy: 8.6 kcal/mol